Computed reactions and their energies (electronic energies, gas phase; relative to separate molecules; ±1 kcal/mol)

{
 "reactant": "CC(=O)C(F)(F)F.Oc1ccccc1",
 "reactions_kcal_mol": [
  {
   "product": "C[C@@](O)([C@@H]1C=CC=CC1=O)C(F)(F)F",
   "reaction_energy": 0,
   "type": "addition"
  },
  {
   "product": "C[C@@]1(C(F)(F)F)O[C@@H]2C=C[C@H]1C(O)=C2",
   "reaction_energy": 20,
   "type": "[4+2] cycloaddition"
  },
  {
   "product": "C[C@@]1(C(F)(F)F)O[C@H]2C=C[C@@H]1C(O)=C2",
   "reaction_energy": 20,
   "type": "[4+2] cycloaddition"
  },
  {
   "product": "C[C@@]1(C(F)(F)F)O[C@H]2C=C[C@]1(O)C=C2",
   "reaction_energy": 24,
   "type": "[4+2] cycloaddition"
  },
  {
   "product": "C[C@@](O)([C@H]1C=C=C(O)C=C1)C(F)(F)F",
   "reaction_energy": 54,
   "type": "addition"
  },
  {
   "product": "C[C@@](O)([C@H]1C=C=CC=C1O)C(F)(F)F",
   "reaction_energy": 58,
   "type": "addition"
  }
 ]
}